Loss of hydrogen chloride, calculated reaction energy and barrier (electronic energies, gas phase; products apart; machine-learned potential, ±0.6 kcal/mol)

(reaction energy, barrier; kcal/mol)
C[C@@H]1N=CN[C@H]1Cl>>Cc1c[nH]cn1.Cl  -1.3  31.9
CCC(=C=N)C(Cl)(CC)CF>>CC/C(C#N)=C(/CC)CF.Cl  -9.2  32.0
C=CC1=C(CCC)C1Cl>>C=CC1=CC/1=C\CC.Cl  28.6  34.2
CCC(=C=C(C)Cl)C(C)O>>CC#C/C(=C\C)C(C)O.Cl  13.2  48.8
CC1(C)CC1(S)Cl>>CC1(C)CC1=S.Cl  21.3  49.3
CC[C@@H](C)[C@@](C)(P)Cl>>CC/C(C)=C(/C)P.Cl  15.9  51.9